Calculated barriers for different R in [R]C([O-])(C=C)C=C (gas phase, electronic energies; closed-shell steps only; lowest routes found; machine-learned potential)

R = difluoromethyl: C=CC([O-])(C=C)C(F)F → [O-][C@@]1(C(F)F)[C@H]2CC[C@H]21

barrier, reaction energy (kJ/mol)
R = H, 250 ± 1, 56 ± 1
R = methyl, 248 ± 1, 52 ± 1
R = ethyl, 249 ± 2, 51 ± 1
R = difluoromethyl, 249 ± 3, 50 ± 3
R = trifluoromethyl, 246 ± 3, 46 ± 3